[R]C1CO1 with methanethiolate: computed barriers for 7 substituents R (electronic energies, gas phase; relative to the pair in contact; lowest routes found; from a machine-learned potential, ±0.6 kcal/mol)

R = tert-butyl: CC(C)(C)C1CO1.C[S-] → CSC(C[O-])C(C)(C)C

barrier, kcal/mol
C1CC1C1CO1.C[S-] → CSC(C[O-])C1CC1: 15
C[S-].c1coc(C2CO2)c1 → CSC(C[O-])c1ccco1: 15
CC(=O)OC1CO1.C[S-] → CSC(C[O-])OC(C)=O: 16
C[S-].FC(F)C1CO1 → CSC(C[O-])C(F)F: 16
C[S-].Fc1ccc(C2CO2)cc1 → CSC(C[O-])c1ccc(F)cc1: 17
CC(C)(C)C1CO1.C[S-] → CSC(C[O-])C(C)(C)C: 19
C[S-].FC1CO1 → CSC(F)C[O-]: 20